Loss of methanethiol, calculated (electronic energies, gas phase; products apart; closed-shell steps only; ±3 kJ/mol)

(barrier, reaction energy; kJ/mol)
CSC(C)C1(ON)CCC1>>C=CC1(ON)CCC1.CS  303  105
CSP1N=C(C)C=CC1(C)C>>C=C1C=CC(C)(C)P=N1.CS  218  166
CCO/C(CC)=C(\O)CS>>CCOC(=C=O)CC.CS  417  125
CCOCC(=O)SC>>CCOC=C=O.CS  297  182
C=N/C=N/CC(O)CS>>C=N/C=N/CC=O.CS  391  80
CS[C@@]12PC[C@@H]1OCC2=O>>CS.O=C1COC2CP=C12  251  143